Retro-[4+2] cycloaddition, calculated (gas phase, electronic energies; products apart; closed-shell steps only)

(reaction energy, barrier; kJ/mol)
CC1(C)CC=NOO1 | C=CN=O.CC(C)=O | -63 ± 2 | 102 ± 9
CC1=COPCC1(C)C | C=P.CC(C)=C(C)C=O | 182 ± 3 | 244 ± 3
O=C(O)C1=NNCS/C1=C\F | C=S.N=NC(=C=CF)C(=O)O | 295 ± 3 | 321 ± 3
C=CC1(Cl)OCC=C=C1C | C#C/C(C)=C(\Cl)C=C.C=O | 10 ± 3 | 136 ± 3
FC1=C=C(F)[C@H]2OC[C@@]2(F)S1 | FC#CC(F)=S.FC1=COC1 | 197 ± 3 | 260 ± 3
C#CC1=NCOCC1 | C#CC(=C)N=C.C=O | 144 ± 2 | 226 ± 2
CC1=CSC=NC1 | C#CC.C=NC=S | 248 ± 2 | 307 ± 2
CC1=NOCC(=O)S1 | C=C=O.CC(=S)N=O | 230 ± 2 | 291 ± 9
C=CP1COCC(C)=N1 | C=C/P=N/C(=C)C.C=O | 135 ± 3 | 188 ± 3
F[C@]1(Cl)N=CO[C@H]2C[C@H]21 | C1=CC1.O=C/N=C(\F)Cl | 241 ± 3 | 305 ± 3
CC1=CSC=NC1 | C#N.C=C(C)C=S | 100 ± 2 | 173 ± 2
CC1=C(Cl)ON=CC1 | C#N.C=C(C)C(=O)Cl | -110 ± 2 | 63 ± 2